Calculated reactions, lowest barriers found (gas phase, no zero-point energy; products apart; closed-shell steps only; from a machine-learned potential, ±3 kJ/mol)

Start: CC/C(C)=C(\C#CN)SC

| product | reaction energy (kJ/mol) | barrier (kJ/mol) | kind |
|---|---|---|---|
| CCC(C)=C=C=C=N.CS | 131 | 233 | loss of methanethiol |
| C=C(CC)C(=C=CN)SC | -9 | 280 | [1,5] hydrogen shift |
| CC/C(C)=C(\C=C=N)SC | -39 | 299 |  |
| C=C(C)C(=C=C(C)N)SC | -29 | 308 | [1,5] shift of a group |